Lowest calculated barriers found (gas phase, no zero-point energy; reactants and products apart; closed-shell steps only)

reactant: C[C@]1(F)[C@@H](F)O[C@H]1N
product: CC(F)(C=N)C=O.F
reaction energy: +6.5 ± 0.6 kcal/mol
barrier: 28.1 ± 0.6 kcal/mol

reactant: C[C@]1(F)[C@@H](F)O[C@H]1N
product: C/C(F)=C/N.O=CF
reaction energy: +3.6 ± 0.6 kcal/mol
barrier: 30.7 ± 0.6 kcal/mol

reactant: C[C@]1(F)[C@@H](F)O[C@H]1N
product: C/C(F)=C/F.NC=O
reaction energy: +6.2 ± 0.6 kcal/mol
barrier: 64.0 ± 0.6 kcal/mol

reactant: C[C@]1(F)[C@@H](F)O[C@H]1N
product: C=C1[C@@H](F)O[C@H]1N.F
reaction energy: +18.5 ± 0.6 kcal/mol
barrier: 70.2 ± 0.6 kcal/mol


reactant: CC(F)(Cl)N1PC(=S)CCS1
product: C=C(F)N1PC(=S)CCS1.Cl
reaction energy: +23.2 ± 0.8 kcal/mol
barrier: 28.8 ± 0.8 kcal/mol

reactant: CC(F)(Cl)N1PC(=S)CCS1
product: C=C(Cl)N1PC(=S)CCS1.F
reaction energy: +20.8 ± 0.8 kcal/mol
barrier: 47.7 ± 0.8 kcal/mol

reactant: CC(F)(Cl)N1PC(=S)CCS1
product: CC(F)(Cl)N1PC(S)=CCS1
reaction energy: +0.4 ± 0.8 kcal/mol
barrier: 60.6 ± 0.8 kcal/mol


reactant: C=CC(C)[Si](C)(C)C=N
product: C/C=C\CNC=[Si](C)C
reaction energy: +34.4 ± 0.6 kcal/mol
barrier: 41.9 ± 0.7 kcal/mol

reactant: C=CC(C)[Si](C)(C)C=N
product: C[C@H]1C(=N)[Si](C)(C)[C@@H]1C
reaction energy: -4.8 ± 0.6 kcal/mol
barrier: 59.6 ± 2.1 kcal/mol

reactant: C=CC(C)[Si](C)(C)C=N
product: C[C@H]1N=C[Si](C)(C)[C@@H]1C
reaction energy: -16.3 ± 0.6 kcal/mol
barrier: 77.2 ± 0.6 kcal/mol

reactant: C=CC(C)[Si](C)(C)C=N
product: C[C@H]1N=C[Si](C)(C)[C@H]1C
reaction energy: -15.1 ± 0.6 kcal/mol
barrier: 77.4 ± 0.6 kcal/mol

reactant: C=CC(C)[Si](C)(C)C=N
product: CC1CCN=C[Si]1(C)C
reaction energy: -14.5 ± 0.6 kcal/mol
barrier: 86.5 ± 0.6 kcal/mol

reactant: C=CC(C)[Si](C)(C)C=N
product: C[C@H]1C=C[C@H](N)[Si]1(C)C
reaction energy: -14.2 ± 0.6 kcal/mol
barrier: 89.8 ± 0.6 kcal/mol


reactant: CCPCC(C)(C)O
product: CCPC=C(C)C.O
reaction energy: +13.6 ± 0.6 kcal/mol
barrier: 65.9 ± 0.6 kcal/mol

reactant: CCPCC(C)(C)O
product: C=C(C)CPCC.O
reaction energy: +15.3 ± 0.6 kcal/mol
barrier: 69.1 ± 0.6 kcal/mol

reactant: CCPCC(C)(C)O
product: C=C(C)C.CCPO
reaction energy: +9.6 ± 0.6 kcal/mol
barrier: 74.5 ± 0.6 kcal/mol

reactant: CCPCC(C)(C)O
product: CC(C)=O.CCPC
reaction energy: +10.0 ± 0.6 kcal/mol
barrier: 86.8 ± 0.6 kcal/mol

reactant: CCPCC(C)(C)O
product: C.CCPCC(C)=O
reaction energy: +6.7 ± 0.6 kcal/mol
barrier: 87.9 ± 0.6 kcal/mol

reactant: CCPCC(C)(C)O
product: CCPOC(C)(C)C
reaction energy: -7.1 ± 0.6 kcal/mol
barrier: 100.7 ± 0.6 kcal/mol


reactant: C=CN(OCC)C(C)[SiH3]
product: C/C=N/C(C)[SiH3].CC=O
reaction energy: -31.7 ± 0.6 kcal/mol
barrier: 29.9 ± 0.7 kcal/mol

reactant: C=CN(OCC)C(C)[SiH3]
product: C=C/N=C/C.CCO[SiH3]
reaction energy: -45.8 ± 0.6 kcal/mol
barrier: 31.4 ± 0.6 kcal/mol

reactant: C=CN(OCC)C(C)[SiH3]
product: C/C=N/OCC.C=C[SiH3]
reaction energy: +6.8 ± 0.6 kcal/mol
barrier: 48.1 ± 0.7 kcal/mol

reactant: C=CN(OCC)C(C)[SiH3]
product: C/C=N/OCC.CC=[SiH2]
reaction energy: +24.7 ± 0.6 kcal/mol
barrier: 57.8 ± 0.7 kcal/mol


reactant: C#CC(=C)CS.CC1(C)OC1=S
product: C=C(CS)C1=CC(C)(C)C(=O)S1
reaction energy: -82.6 ± 0.8 kcal/mol
barrier: 21.7 ± 0.9 kcal/mol


reactant: C=C[C@H](OC)[C@](C)(F)N=C
product: CO/C=C\CC/N=C(/C)F
reaction energy: -7.9 ± 0.7 kcal/mol
barrier: 41.7 ± 0.8 kcal/mol

reactant: C=C[C@H](OC)[C@](C)(F)N=C
product: C=NC(C)(F)/C=C/C.C=O
reaction energy: +8.6 ± 0.7 kcal/mol
barrier: 49.5 ± 0.7 kcal/mol

reactant: C=C[C@H](OC)[C@](C)(F)N=C
product: C/C=C/OC.C=NC(=C)F
reaction energy: +23.1 ± 0.7 kcal/mol
barrier: 59.6 ± 0.7 kcal/mol

reactant: C=C[C@H](OC)[C@](C)(F)N=C
product: C=CC=O.CC/N=C(/C)F
reaction energy: -5.5 ± 0.7 kcal/mol
barrier: 93.0 ± 2.1 kcal/mol


reactant: CC1=C(N)CO[SiH](N)C1
product: C=C(C)C(N)CO[Si-]=[NH2+]
reaction energy: +30.5 ± 0.6 kcal/mol
barrier: 59.1 ± 0.7 kcal/mol

reactant: CC1=C(N)CO[SiH](N)C1
product: CC1=C(N)CO[SiH]([NH3+])[CH-]1
reaction energy: +50.8 ± 0.7 kcal/mol
barrier: 67.0 ± 0.6 kcal/mol

reactant: CC1=C(N)CO[SiH](N)C1
product: C=C(N)/C(C)=C\[SiH](N)O
reaction energy: +4.0 ± 0.6 kcal/mol
barrier: 75.7 ± 0.7 kcal/mol

reactant: CC1=C(N)CO[SiH](N)C1
product: C[C@H]1C[Si@H](N)OCC1=N
reaction energy: -1.0 ± 0.6 kcal/mol
barrier: 76.2 ± 0.6 kcal/mol

reactant: CC1=C(N)CO[SiH](N)C1
product: C/C(N)=C(/C)C[Si](N)=O
reaction energy: +6.7 ± 0.6 kcal/mol
barrier: 82.6 ± 0.6 kcal/mol

reactant: CC1=C(N)CO[SiH](N)C1
product: CC1=C[SiH](N)OCC1=N.[H][H]
reaction energy: +27.9 ± 0.6 kcal/mol
barrier: 87.4 ± 0.6 kcal/mol

reactant: CC1=C(N)CO[SiH](N)C1
product: C.C=C1C(=N)CO[SiH]1N
reaction energy: +21.0 ± 0.6 kcal/mol
barrier: 99.5 ± 0.7 kcal/mol

reactant: CC1=C(N)CO[SiH](N)C1
product: CO[SiH](N)CC(C)=C=N
reaction energy: +26.8 ± 0.6 kcal/mol
barrier: 118.4 ± 0.7 kcal/mol